Lowest calculated barriers found (electronic energies, gas phase; products apart; closed-shell steps only; from a machine-learned potential, ±0.03 eV)

From C[C@@H](O)[C@H](O)[Si](C)(C)C

| product | barrier (eV) | reaction energy (eV) |
|---|---|---|
| CC([CH-][OH2+])O[Si](C)(C)C | 2.73 | 2.14 |
| C=CC(O)[Si](C)(C)C.O | 3.00 | 0.64 |
| C.C[Si](C)(C)C(O)C=O | 3.70 | 0.35 |
| CCO.C[Si](C)(C)C=O | 4.10 | 0.97 |

From OCC(O)CCc1ccccc1

| product | barrier (eV) | reaction energy (eV) |
|---|---|---|
| CCc1ccccc1.O=CCO | 3.99 | 0.65 |

From O[C@@H]([SiH3])[C@@H](O)Cc1ccc(Cl)cc1

| product | barrier (eV) | reaction energy (eV) |
|---|---|---|
| Cc1ccc(Cl)cc1.O=CC(O)[SiH3] | 3.92 | 0.58 |